Computed reactions, easiest found (gas phase, electronic energies; products apart; closed-shell steps only; machine-learned potential)

From C=C1NC(=S)N1C

| product | barrier (kcal/mol) | reaction energy (kcal/mol) |
|---|---|---|
| C=C=[N+](C)C(=N)[S-] | 46.9 ± 0.5 | 35.8 ± 0.5 |
| C=C=[NH+]/C([S-])=N/C | 50.7 ± 0.5 | 38.7 ± 0.5 |
| C=C=N.CN=C=S | 55.0 ± 0.5 | 17.9 ± 0.5 |

From CNN(C)NOC(C)N

| product | barrier (kcal/mol) | reaction energy (kcal/mol) |
|---|---|---|
| C/N=N\OC(C)N.CN | 50.1 ± 0.6 | -16.1 ± 0.6 |
| CC=N.CNN(C)NO | 69.0 ± 0.6 | 17.3 ± 0.6 |
| C=CONN(C)NC.N | 74.8 ± 0.6 | 21.1 ± 0.6 |

From C=C1NC(=O)C1C

| product | barrier (kcal/mol) | reaction energy (kcal/mol) |
|---|---|---|
| C=C=CC.N=C=O | 64.1 ± 0.5 | 24.4 ± 0.5 |
| C=C1N=C(O)C1C | 65.1 ± 0.5 | 17.3 ± 0.5 |
| C=C=N.CC=C=O | 74.5 ± 0.5 | 43.8 ± 0.5 |
| CC1CC1=N.[C-]#[O+] | 75.0 ± 2.1 | 33.1 ± 0.5 |
| CC1=NC(=O)C1C | 79.6 ± 0.6 | 5.5 ± 0.5 |
| CC(=N)C(C)=C=O | 87.5 ± 0.5 | 4.6 ± 0.5 |
| C=C1NC(O)=C1C | 89.3 ± 0.5 | 31.3 ± 0.5 |
| CC1C/C1=N/C=O | 90.7 ± 2.1 | 30.4 ± 0.5 |